Lowest calculated barriers found (gas phase, no zero-point energy; machine-learned potential, ±2 kJ/mol)

Start: [BH3-]OC(=[NH2+])CCC
1. BOC(N)CCC; barrier 90 kJ/mol, ΔE = -50 kJ/mol  ([1,3] hydrogen shift)
2. [BH3-][OH+]/C(N)=C\CC; barrier 331 kJ/mol, ΔE = 153 kJ/mol  ([1,3] hydrogen shift)
3. [BH3-][OH+]C1(N)CCC1; barrier 388 kJ/mol, ΔE = 149 kJ/mol
4. [BH3-][O+]1CCCC1N; barrier 430 kJ/mol, ΔE = 91 kJ/mol